Calculated reactions, lowest barriers found (gas phase, electronic energies; products apart; ±0.6 kcal/mol)

From CC(CC=O)C(N)=O

| product | barrier (kcal/mol) | reaction energy (kcal/mol) |
|---|---|---|
| C[C@@H]1C=CO[C@]1(N)O | 41 | 19 |
| CC(CC=O)C(=N)O | 47 | 14 |
| C[C@@H]1C[C@@H](O)NC1=O | 47 | -6 |
| C[C@@H]1C[C@@H](O)OC1=N | 54 | 7 |
| CC(C=O)CC(N)=O | 64 | 0 |
| CC(/C=C/O)C(N)=O | 71 | 11 |
| C/C(CC=O)=C(\N)O | 72 | 25 |
| CC(=C=O)CC=O.N | 81 | 41 |
| CCCC=O.N=C=O | 89 | 19 |